Lowest calculated barriers found (gas phase, no zero-point energy; relative to separate molecules; closed-shell steps only; machine-learned potential, ±0.8 kcal/mol)

Reactions of C=NC1=CC1F.NC1CN=C1Cl
  N[C@H]1CN2CN=C3[C@H](F)[C@H]3[C@@]12Cl   Ea = 11.0 kcal/mol   ΔE = -31.5 kcal/mol
  C=N[C@H]1[C@H](F)[C@@H]1N1CC(N)=C1Cl   Ea = 34.8 kcal/mol   ΔE = -25.7 kcal/mol
  C=N[C@]1(N2CC(N)=C2Cl)C[C@@H]1F   Ea = 34.9 kcal/mol   ΔE = -31.2 kcal/mol
  C=N[C@H]1[C@H](F)[C@@H]1N[C@@H]1CN=C1Cl   Ea = 35.7 kcal/mol   ΔE = -33.7 kcal/mol


Reactions of C1=NOCON1.O=C1OON1/C=C\F
  O=C1OON1CC(F)N1C=NOCO1   Ea = 44.1 kcal/mol   ΔE = -30.1 kcal/mol
  O=C(OO/N=C\CF)N1C=NOCO1   Ea = 46.5 kcal/mol   ΔE = -29.3 kcal/mol


Reactions of C1C2=C1S2.C=C=C(Br)CC
  C=C(/C(Br)=C/C)[C@]12C[C@H]1S2   Ea = -1.1 kcal/mol   ΔE = -102.5 kcal/mol